Calculated relative energies of isomers, eV (gas phase, no zero-point energy; best shapes found; ±0.02 eV)

BO/C(C)=C\C  0.00
BO/C(C)=C/C  0.04
[BH3-]/[O+]=C(/C)C=C  1.59

CCC(Cl)CC(S)=C=S  0.00
CCC(Cl)CC#CSS  0.43
CCC(Cl)CC=C=S=S  0.72
SS[C][C@H]1CC[C@H](Cl)C1  0.75
CCC(Cl)CC1=CS1=S  1.14

COC(F)(Br)CCN  0.00
COC(Br)(CN)CF  0.33
CO[C@H](CN)[C@H](F)Br  0.45

CCC(C)(N)C(C)=N  0.00
CCC(=N)C(C)(C)N  0.01
CC[C@]1(N)C[C@]1(C)N  0.64
CC[C@]1(N)[CH-][C@]1(C)[NH3+]  3.71

CC(=O)C(C)CCBr  0.00
C=C[C@H](C)[C@@](C)(O)Br  0.40
C/C(O)=C(\C)CCBr  0.45

N[C@H]1NC(=S)[C@H]2CCCP12  0.00
N=CP1CCCC1C(N)=S  0.34
[NH3+][C@H]1N=C([S-])[C@H]2CCCP12  1.54